Ring closure (ring of 5), calculated barrier and reaction energy (gas phase, electronic energies)

(barrier, reaction energy; kJ/mol)
CO/C(CN)=C1\NCCB1C → COC1=C2NCC[B-]2(C)[NH2+]C1: 38 ± 3, -23 ± 3
C=CNC(=C=O)C[SiH2]C → C[SiH2]CC1=C([O-])CC=[NH+]1: 61 ± 3, -49 ± 3
CCCP(CN)CC=S → CCCP1C[NH2+]C([S-])C1: 62 ± 3, 30 ± 3
CC(F)=C=C(ON)OC=S → CC(F)=C=C1O[NH2+]C([S-])O1: 69 ± 3, 60 ± 3
C=C(SC)C(O)=C=C=N → C/[S+]=C1/CC([NH-])=C=C1O: 134 ± 3, 52 ± 9
C=C=N/C(N)=C\CC → CCC1C[C]N=C1N: 206 ± 2, 88 ± 2